Lowest calculated barriers found (electronic energies, gas phase; products apart; machine-learned potential)

product, barrier, reaction energy (kJ/mol)

Start: CC(=O)C(C=O)CO
C/C(O)=C/C=O.C=O	164 ± 1	+67 ± 1
CC(=O)[C@@H]1CO[C@@H]1O	241 ± 2	+53 ± 1
C=C=O.O/C=C/CO	242 ± 1	+154 ± 1
C=C1O[C@@H](O)[C@@H]1CO	264 ± 1	+102 ± 1
CC(=O)/C(=C\O)CO	269 ± 2	-16 ± 1
C=C(O)C(C=O)CO	292 ± 2	+47 ± 1
C=O.CC(=O)CC=O	389 ± 1	+90 ± 1
Start: C/C(=C\N)C(S)(CF)CS
C[C@@H]1[C@@H](N)SC[C@@]1(S)CF	170 ± 3	-73 ± 3
C[C@@H]1[C@H](N)SC[C@]1(S)CF	171 ± 3	-61 ± 3
C/C(=C\N)C(=S)CF.CS	327 ± 3	+62 ± 3
CSC(N)/C(C)=C(/S)CF	330 ± 3	+17 ± 3
C/C(=C\N)C(S)CF.C=S	338 ± 3	+117 ± 3
Start: O=NC1=CSCC1
C1CC2=NOC2S1	139 ± 2	+59 ± 2
O[N-]C1=CC[S+]=C1	202 ± 9	+138 ± 9
S=CC1=NOCC1	273 ± 9	-29 ± 2
C/C=C(\C=S)N=O	288 ± 2	+82 ± 2
C=CC(C=S)N=O	312 ± 2	+122 ± 2
Start: CC(C)[C@@H](C)C[C@@](N)(O)S
CC(C)C(C)CC(N)=O.S	100 ± 3	-33 ± 3
CC(C)[C@@H](C)C[C@@]([NH3+])(O)[S-]	114 ± 3	+59 ± 3
CC(C)C(C)CC(N)=S.O	145 ± 3	-18 ± 3
CC(C)C(C)CC(=N)S.O	223 ± 3	+30 ± 3
CC(C)C(C)C.NC(=O)S	345 ± 3	-27 ± 3